[R]C(C)(C)C[OH2+] (loss of hydrogen): calculated barriers against R (electronic energies, gas phase; products in contact; closed-shell steps only; lowest routes found; from a machine-learned potential)

R = hydroxy: CC(C)(O)C[OH2+] → CC(C)(O)C=[OH+].[H][H]

barrier, reaction energy (kJ/mol)
- aminomethyl  247 ± 2  81 ± 2
- silyl  253 ± 2  47 ± 2
- methyl  253 ± 1  83 ± 1
- H  258 ± 1  84 ± 1
- ethyl  260 ± 1  92 ± 1
- fluoro  272 ± 2  110 ± 2
- hydroxy  277 ± 1  110 ± 1
- vinyl  278 ± 1  118 ± 1
- difluoromethyl  282 ± 2  131 ± 2
- ethynyl  282 ± 1  126 ± 1
- chloro  284 ± 2  111 ± 2
- cyanomethyl  300 ± 2  136 ± 2
- chloromethyl  309 ± 2  143 ± 2